Lowest calculated barriers found (gas phase, no zero-point energy; reactants and products apart; closed-shell steps only)

reactant: CC(C)CCN=N
product: CCC(C)C.N#N
barrier: 53 ± 1 kcal/mol
reaction energy: -54 ± 1 kcal/mol

reactant: CC(C)CCN=N
product: CC(C)CC=[N+]=[N-].[H][H]
barrier: 56 ± 1 kcal/mol
reaction energy: +30 ± 1 kcal/mol

reactant: CC(C)CCN=N
product: CC(C)C/C=N/N
barrier: 65 ± 1 kcal/mol
reaction energy: -5 ± 1 kcal/mol

reactant: C/C=C(/S)S[C@@H]1C[C@@H]1O
product: C/C=C(/[S-])[SH+]C1CC1O
barrier: 41 ± 1 kcal/mol
reaction energy: +28 ± 1 kcal/mol

reactant: C/C=C(/S)S[C@@H]1C[C@@H]1O
product: CCC(=S)S[C@@H]1C[C@@H]1O
barrier: 49 ± 1 kcal/mol
reaction energy: -10 ± 1 kcal/mol

reactant: C/C=C(/S)S[C@@H]1C[C@@H]1O
product: CC(C/C=C\O)C(=S)S
barrier: 51 ± 1 kcal/mol
reaction energy: -23 ± 1 kcal/mol

reactant: C/C=C(/S)S[C@@H]1C[C@@H]1O
product: C=C[C@H](O)[C@H](C)C(=S)S
barrier: 53 ± 1 kcal/mol
reaction energy: -19 ± 1 kcal/mol

reactant: C/C=C(/S)S[C@@H]1C[C@@H]1O
product: CCC(=S)S.OC1C=C1
barrier: 58 ± 1 kcal/mol
reaction energy: +36 ± 1 kcal/mol

reactant: C/C=C(/S)S[C@@H]1C[C@@H]1O
product: CC[C@@]1(S)O[C@H]2C[C@H]2S1
barrier: 63 ± 1 kcal/mol
reaction energy: -12 ± 1 kcal/mol

reactant: C/C=C(/S)S[C@@H]1C[C@@H]1O
product: C=CC(=S)S.OC1CC1
barrier: 67 ± 1 kcal/mol
reaction energy: +15 ± 1 kcal/mol

reactant: C[C@@](CN)(CO)O[C@@H](F)CO
product: CC(CN)(CO)O/C=C/O.F
barrier: 46 ± 1 kcal/mol
reaction energy: +22 ± 1 kcal/mol

reactant: C[C@@](CN)(CO)O[C@@H](F)CO
product: C=C(CN)CO.OCC(O)F
barrier: 56 ± 1 kcal/mol
reaction energy: +16 ± 1 kcal/mol

reactant: C[C@@](CN)(CO)O[C@@H](F)CO
product: CC(O)(CN)CO.O/C=C/F
barrier: 83 ± 1 kcal/mol
reaction energy: +22 ± 1 kcal/mol

reactant: C[C@@](CN)(CO)O[C@@H](F)CO
product: C=C(F)OC(C)(CN)CO.O
barrier: 83 ± 1 kcal/mol
reaction energy: +16 ± 1 kcal/mol

reactant: C[C@@](CN)(CO)O[C@@H](F)CO
product: C=O.C[C@H](CN)O[C@@H](F)CO
barrier: 98 ± 1 kcal/mol
reaction energy: +20 ± 1 kcal/mol

reactant: C[C@@](CN)(CO)O[C@@H](F)CO
product: CC(O)(C=O)CN.OCCF
barrier: 98 ± 1 kcal/mol
reaction energy: +10 ± 1 kcal/mol

reactant: C=C(C#N)CP.S=C1COCS1
product: C=C(C#N)CPC1(S)COCS1
barrier: 56 ± 1 kcal/mol
reaction energy: -14 ± 1 kcal/mol

reactant: CCC(=O)C(CO)CCN
product: CC[C@@]1(O)NCC[C@H]1CO
barrier: 38 ± 1 kcal/mol
reaction energy: 0 ± 1 kcal/mol

reactant: CCC(=O)C(CO)CCN
product: C=CN.CC/C(O)=C\CO
barrier: 67 ± 1 kcal/mol
reaction energy: +33 ± 1 kcal/mol

reactant: CCC(=O)C(CO)CCN
product: C=C(CCN)C(=O)CC.O
barrier: 76 ± 1 kcal/mol
reaction energy: +11 ± 1 kcal/mol

reactant: CCC(=O)C(CO)CCN
product: C=N.CCC(=O)C(C)CO
barrier: 87 ± 2 kcal/mol
reaction energy: +22 ± 1 kcal/mol

reactant: CCC(=O)C(CO)CCN
product: CC.O=C1NCCC1CO
barrier: 98 ± 1 kcal/mol
reaction energy: -6 ± 1 kcal/mol

reactant: CCC(=O)C(CO)CCN
product: C=O.CCC(=O)CCCN
barrier: 100 ± 1 kcal/mol
reaction energy: +20 ± 1 kcal/mol

reactant: C=C(C=S)SC.N=C1NC1S
product: CS/C(=C/S)CSC1NC1=N
barrier: 15 ± 1 kcal/mol
reaction energy: -20 ± 1 kcal/mol

reactant: C=C(C=S)SC.N=C1NC1S
product: CSC1=CSN[C@@]2(C1)N[C@H]2S
barrier: 22 ± 1 kcal/mol
reaction energy: -35 ± 1 kcal/mol

reactant: C=C(C=S)SC.N=C1NC1S
product: CS/C(C)=C/SC1(S)NC1=N
barrier: 41 ± 2 kcal/mol
reaction energy: -21 ± 1 kcal/mol